Isomers by computed energy, kJ/mol (gas phase, electronic energies; best shapes found; from a machine-learned potential)

isomer,energy
C/C(C#N)=C(\P)C(C)C,0
C/C=C(\P)C(C)(C)C#N,14 ± 3
C/C=C(\P)C(C)=C=NC,131 ± 3
CC/C(P)=C(/C)C1=NC1,161 ± 3
C=C/C(P)=C(/C)[C]NC,235 ± 3

isomer,energy
COCN(CS)SC[SiH2]C,0
CON(CS)CSC[SiH2]C,102 ± 3
CO[NH+](C[S-])CSC[SiH2]C,206 ± 3

isomer,energy
C=C1CC[C@H]2S[C@@]12C(C)C,0
C=C/C=C(/SC=C)C(C)C,96 ± 3
C=CSC1(C(C)C)CC1=C,178 ± 3
CC(C)[C@]12C=C1C[C@@H](C)S2,186 ± 3
CC(C)C1=C(CCC=S)C1,215 ± 3

isomer,energy
CC(=O)CC(C)C,0
CC(C)C(C)C=O,29 ± 1
C/C(=C\O)C(C)C,60 ± 1
C/C(=C/O)C(C)C,61 ± 1
CC(C)[C@H]1C[C@@H]1O,104 ± 1